Lowest calculated barriers found (gas phase, electronic energies; products apart; closed-shell steps only; from a machine-learned potential)

Start: C#C[C@@H]1CC[C@@H]([Si](C)(C)C)CC1
- C#CC1CCCCC1.C=[Si](C)C: reaction energy 214 ± 4 kJ/mol, activation energy 421 ± 4 kJ/mol
- C=C1[C@@H]2CC[C@@H]([Si](C)(C)C)C[C@H]12: reaction energy 30 ± 4 kJ/mol, activation energy 443 ± 4 kJ/mol

---

Start: COC(=O)[C@@H]1CC[C@H](C)CC1
- C=CCCC(CC)C(=O)OC: reaction energy 94 ± 2 kJ/mol, activation energy 528 ± 2 kJ/mol

---

Start: CS[C@@H]1CC[C@@H](S(C)(=O)=O)CC1
- C=S(=O)(O)C1CCC(SC)CC1: reaction energy 192 ± 4 kJ/mol, activation energy 261 ± 4 kJ/mol
- CSC1CCC(=S(C)(=O)O)CC1: reaction energy 214 ± 4 kJ/mol, activation energy 293 ± 4 kJ/mol
- C=CC(CCC=S(C)(=O)O)SC: reaction energy 297 ± 4 kJ/mol, activation energy 408 ± 4 kJ/mol